Calculated reactions, lowest barriers found (electronic energies, gas phase; reactants and products apart; ±0.6 kcal/mol)

Reactant: CC(O)C1OO1.CCP
Product: CC(O)C=O.CC[PH2]=O
Reaction energy: -91 kcal/mol
Barrier: 2 kcal/mol